Loss of chloride: 10 computed examples (gas phase, electronic energies; relative to the pair in contact; products in contact)

(barrier, reaction energy; kJ/mol)
C#CCCCl.[F-] | C#CC=C.F.[Cl-] | 6 ± 2 | -126 ± 2
C[O-].ClCC1CC1 | C=C1CC1.CO.[Cl-] | 17 ± 2 | -93 ± 2
O=CCCl.[OH-] | C=C=O.O.[Cl-] | 23 ± 2 | -152 ± 2
ClCCc1ccccc1.[OH-] | C=Cc1ccccc1.O.[Cl-] | 46 ± 3 | -183 ± 3
[BH4-].[SiH3]CCl | B.C[SiH3].[Cl-] | 56 ± 1 | -67 ± 1
CC(=O)CCl.[BH4-] | B.CC(C)=O.[Cl-] | 58 ± 2 | -61 ± 2
CCCCl.[BH4-] | B.CCC.[Cl-] | 77 ± 1 | -45 ± 2
CCCCl.C[S-] | C=CC.CS.[Cl-] | 79 ± 2 | -56 ± 2
C[S-].ClCCCl | C=CCl.CS.[Cl-] | 82 ± 2 | -43 ± 2
CSCCl.C[O-] | C=S.COC.[Cl-] | 92 ± 2 | -84 ± 2